Calculated relative energies of isomers, kcal/mol (electronic energies, gas phase; best shapes found; machine-learned potential, ±0.8 kcal/mol)

CC1CC(F)(F)CCN1C < CN1CCCC(F)(F)CC1 < C=NC(C)CC(F)(F)CC < CCCC(F)(F)C/C=N\C
0.0, 7.2, 13.0, 15.5

---

O=C/C=C\c1ccc(F)cc1 < O=C1CC=C2C=CC(F)=CC12 < FC1=CC2OC=CC=C2C=C1 < O=C=C/C=C1/C=CC(F)=CC1 < O=C=C[C@H]1[C@@H]2C=CC(F)=C[C@H]12 < FC1=C[C@H]2C(=C[C@@H]3O[C@H]23)C=C1
0.0, 9.3, 21.1, 26.2, 37.6, 38.7